Loss of chloride, calculated (gas phase, electronic energies; products in contact; closed-shell steps only; ±0.03 eV)

barrier, reaction energy in eV
C#C[C@](O)(Cl)C[C@H](N)O → C=C(O)C(=O)CC=[NH2+].[Cl-]: 2.29, -0.84
C[C@H](CN)[C@](N)(Cl)CO → C/C(CN)=C(/[NH3+])CO.[Cl-]: 2.82, +0.39
C=C(/C=C/SC)CCl → C/[S+]=C/C=C1CC1.[Cl-]: 2.61, +2.11
C/C([O-])=C/C(=O)CCl → CC(=O)C1CC1=O.[Cl-]: 1.99, +0.58
C/C=N/[C@H](C)[C@@H](C)Cl → C=CC(C)/[NH+]=C/C.[Cl-]: 2.92, +0.60
N[C@]1(O)N[C@H](Cl)[C@]1(O)F → N/C(O)=[NH+]/C=C(/O)F.[Cl-]: 2.16, -0.35